Computed reactant, transition state and product (gas phase, no zero-point energy; machine-learned potential, ±0.5 kcal/mol)

C=CNNC(=C)C → CC(=N)CCC=N ([3,3] sigmatropic shift)

17
reactant, positions in Å
C 1.33 -0.62 1.57
C 1.31 0.68 1.26
N 0.21 1.41 0.81
N -0.95 0.77 0.39
C -0.88 -0.20 -0.63
C -1.68 -1.27 -0.63
C 0.05 0.13 -1.75
H 2.23 -1.05 1.96
H 0.47 -1.25 1.43
H 2.18 1.30 1.39
H 0.39 2.26 0.32
H -1.49 0.46 1.19
H -2.33 -1.49 0.20
H -1.70 -1.94 -1.48
H -0.18 1.12 -2.16
H -0.03 -0.61 -2.54
H 1.09 0.15 -1.40

17
transition state, 27.7 kcal/mol above the reactant
C 0.75 -0.95 1.46
C 1.05 0.37 1.23
N 0.09 1.30 1.39
N -1.25 1.09 -0.02
C -0.79 0.07 -0.76
C -0.93 -1.24 -0.38
C 0.17 0.45 -1.85
H 1.49 -1.72 1.29
H -0.12 -1.20 2.04
H 1.99 0.63 0.75
H 0.40 2.21 1.07
H -1.90 0.74 0.68
H -1.62 -1.50 0.40
H -0.55 -2.05 -1.00
H -0.20 1.31 -2.40
H 0.33 -0.38 -2.55
H 1.13 0.71 -1.41

17
product, -31.4 kcal/mol relative to the reactant
C 0.49 -0.71 1.03
C 0.58 0.67 1.61
N 0.36 0.86 2.85
N -1.35 1.13 -1.27
C -0.61 0.11 -1.11
C -0.69 -0.84 0.06
C 0.44 -0.19 -2.15
H 1.42 -0.94 0.50
H 0.38 -1.42 1.84
H 0.82 1.48 0.93
H 0.45 1.85 3.08
H -2.02 1.20 -0.50
H -1.62 -0.65 0.60
H -0.73 -1.87 -0.31
H 0.45 0.60 -2.90
H 0.22 -1.15 -2.63
H 1.43 -0.28 -1.70

Bond lengths, start to saddle to product (Å; atoms in order): N3–N4 1.39, 1.96, 4.47; C1–C6 3.78, 2.51, 1.54